Isomers by computed energy, kJ/mol (gas phase, electronic energies; best shapes found)

isomer,energy
C=COCC=C=O,0
CC1OC=C=C1O,90 ± 1
C=C=C(O)OC=C,93 ± 1
C=COCC#CO,137 ± 1

isomer,energy
C=CC(=S)/C(C)=N\C,0
C=N[C@@]1(C)[C@H]2C[C@]21S,121 ± 2
C/N=C(/C)C1(S)C=C1,156 ± 2
C=C(NC)C1(S)C=C1,162 ± 2

isomer,energy
CC(CC(=O)O)/N=C/O,0
CC(CC(=O)O)/N=C\O,3 ± 3
C/C=N\C(O)OC(C)=O,59 ± 3
C=C(O)OC(O)/N=C\C,167 ± 3
C=C([O-])OC(O)/[NH+]=C\C,250 ± 3

isomer,energy
C=C(C)C(C=N)[N+](=O)[O-],0
C=C(C)C(C=N)ON=O,2 ± 3
C=C(C)[C@@H]1N[C@H]1[N+](=O)[O-],42 ± 3
C=C(C)[C@@H]1N[C@H]1ON=O,61 ± 3
C=C(C)/C=[NH+]/C=[N+]([O-])[O-],61 ± 3
C=C(C)/C=[NH+]\C=[N+]([O-])[O-],72 ± 3
C=C(C)C1N/C1=[N+](\[O-])O,180 ± 3
C=C(C)C1=[NH+]C1N([O-])O,264 ± 9